Calculated barriers (gas phase, no zero-point energy; closed-shell steps only; machine-learned potential)

C=C(C)CN/C=C/C

| product | barrier (kJ/mol) | kind |
|---|---|---|
| C=C(C)CC(C)C=N | 160 ± 2 | [3,3] sigmatropic shift |
| CC1C=NCC1(C)C | 291 ± 2 |  |

C/C(Cl)=C/SS

| product | barrier (kJ/mol) | kind |
|---|---|---|
| CC1(Cl)CS1=S | 234 ± 9 |  |
| CC(Cl)=C=S.S | 332 ± 9 | loss of hydrogen sulfide |